Calculated reactions, lowest barriers found (gas phase, no zero-point energy; reactants and products apart; closed-shell steps only)

product, barrier, reaction energy (kcal/mol)

From CC(C)(C)CCO
C=CC(C)(C)C.O	70.7 ± 0.3	10.5 ± 0.3  (loss of water)
CC(C)(C)CC=O.[H][H]	90.9 ± 0.3	23.2 ± 0.3  (loss of hydrogen)
C=O.CC(C)(C)C	91.0 ± 0.3	16.3 ± 0.3  (loss of formaldehyde)
C.C=C(C)C.C=O	92.5 ± 0.3	37.3 ± 0.3
CC1(C)CCC1.O	101.9 ± 2.0	14.2 ± 0.3  (loss of water)
CC(C)(C)/C=C\O.[H][H]	108.5 ± 0.3	32.8 ± 0.3  (loss of hydrogen)
CC1(C)CCOC1.[H][H]	112.3 ± 0.4	26.4 ± 0.3  (loss of hydrogen)

---

From C=C=CSC.C=CN(C)C
CSC#CCCCN(C)C	33.6 ± 0.7	-19.6 ± 0.7  (addition)
CSC#CCC(C)N(C)C	34.5 ± 0.7	-19.6 ± 0.7  (addition)
C#CC(CCN(C)C)SC	36.1 ± 0.7	-17.4 ± 0.7  (addition)

---

From C[C@@H]1NN[C@@H](O)O1
CC(NN)OC=O	42.5 ± 0.5	-1.8 ± 0.5
CC(O)NNC=O	42.9 ± 0.5	-6.2 ± 0.5
CC1NN=CO1.O	51.9 ± 0.5	9.7 ± 0.5  (loss of water)